Retro-[2+2] cycloaddition, calculated (electronic energies, gas phase; products apart, ions in contact; closed-shell steps only; machine-learned potential)

reaction energy, barrier in kcal/mol
CC#CCC(=[OH+])C1CCC1>>C=C.C=CC(=[OH+])CC#CC  20.6 ± 0.4  38.1 ± 0.4
C[C@H]1OC[C@@]12CCO2>>C/C=C1\CCO1.C=O  11.1 ± 0.3  66.7 ± 2.0
CC1(C)CCC1(N)N>>C=C(C)C.C=C(N)N  14.2 ± 0.6  76.3 ± 2.1
CCC1(C)OCC1(Br)Br>>C=C(Br)Br.CCC(C)=O  4.3 ± 0.6  67.0 ± 0.6
CC(=[OH+])C1CCC1>>C=C.C=CC(C)=[OH+]  20.0 ± 0.3  40.6 ± 0.3
CC1NN=C1P>>CC=N.N#CP  -24.4 ± 0.4  38.5 ± 2.1
C=C(C(C)=S)C1COC1>>C=CC(=C)C(C)=S.C=O  8.8 ± 0.6  65.6 ± 0.6
C[BH-]1[NH2+]CC1(N)N>>C=C(N)N.CBN  -15.8 ± 0.5  38.0 ± 0.5
CS[C@](C)(F)[C@@]12CON1C2>>C=O.CSC(C)(F)C1=NC1  -12.6 ± 0.7  35.4 ± 2.1
CCC1(N=N)CCC1=O>>C=C(CC)N=N.C=C=O  21.6 ± 0.6  51.1 ± 0.6